Calculated relative energies of isomers, kJ/mol (electronic energies, gas phase; best shapes found; from a machine-learned potential, ±1.2 kJ/mol)

isomer,energy
C/C=C1/COCO1,0
C=C=COCOC,155
C#CCOCOC,157